Addition, calculated reaction energy (electronic energies, gas phase; relative to separate molecules; closed-shell steps only; ±4 kJ/mol)

reaction energy in kJ/mol
BC1=COC1.NC1=CCC=N1 | NC1=[N+]=CCC1[BH2-]C1=COC1 | -53
BrC1=NOC2=C1S2.CCC1=C(C)ON1C | C=C1ON(C)[C@]1(CC)[C@]12ON=C(Br)[C@H]1S2 | -351
C=CC(F)NO.CC(C=N)ON | C/C(=C\NCCC(F)NO)ON | -70
C/C(C#N)=C\S.O[C@H]1CO[C@H]1S | C[C@@H](C#N)[C@@H](S)S[C@@H]1OC[C@@H]1O | -76
C=CC1NN1.O=CC(=O)O | O=CC(O)(O)CC=C1NN1 | -3
C=CC(F)NO.CC(C=N)ON | C[C@H](C=N)ON[C@@H](C)[C@@H](F)NO | -105